Calculated barriers for different R in [R]C=CO with methylborane (addition) (electronic energies, gas phase; relative to separate molecules; lowest routes found; ±0.5 kcal/mol)

R = chloromethyl: BC.O/C=C\CCl → CBC(CO)CCl

| R | barrier relative to R = H (kcal/mol) | reaction energy (kcal/mol) |
|---|---|---|
| H | 0.0 | -30.1 |
| chloromethyl | 1.2 | -30.3 |
| fluoromethyl | 1.8 | -29.9 |
| benzyl | 3.9 | -28.8 |
| nitro | 4.0 | -28.1 |
| cyano | 4.2 | -26.5 |
| methoxycarbonyl | 6.4 | -22.2 |
| methoxy | 10.9 | -25.1 |
(R = H: -5.3 kcal/mol)